Easiest reactions found, calculated (gas phase, no zero-point energy; closed-shell steps only; ±0.7 kcal/mol)

# CCNC1OCOSC1=O
1. CCN/C=C(\O)SOC=O; barrier 57.3 kcal/mol, reaction energy -8.4 kcal/mol
2. CCNC1=C(O)SOCO1; barrier 76.5 kcal/mol, reaction energy 13.1 kcal/mol